Easiest reactions found, calculated (electronic energies, gas phase; relative to separate molecules; ±4 kJ/mol)

From C=CSC(=C)F.N=C=C/N=C/N

| product | reaction energy (kJ/mol) | barrier (kJ/mol) |
|---|---|---|
| C=C(F)SC(C)N(C=N)C=C=N | -84 | 157 |